Calculated relative energies of isomers, kJ/mol (gas phase, no zero-point energy; best shapes found; ±2 kJ/mol)

CC(=O)/C=C(\[O-])CCl  0
C/C(C=O)=C(\[O-])CCl  9
CC(=O)C/C([O-])=C/Cl  55
C=C([O-])CC(=O)CCl  78
C/C([O-])=C\C(O)=C/Cl  104
CC(O)=C=C([O-])CCl  172

NCC1=CNCC1=O  0
N=C1CNCC(=O)C1  16
C=NC1=C(O)CNC1  86
O=C1CNCC12CN2  89
OC1=CNCC12CN2  142
C=NCC1(C=O)CN1  157
O[C@]12CN1C[C@]21CN1  264